Calculated reaction energies (gas phase, no zero-point energy; relative to separate molecules; products apart, ions in contact; machine-learned potential)

reaction, reaction energy (kcal/mol)
C=CNC1=NC1.OC1CN=C1S>>C=CN[C@]1(N2C[C@@H](O)C2=S)CN1  -38.4 ± 0.9
C=CNC1=NC1.OC1CN=C1S>>OC1=C(S)N(CCNC2=NC2)C1  -11.2 ± 0.8
C=CNC1=NC1.OC1CN=C1S>>C[C@H](NC1=NC1)O[C@@H]1CN=C1S  -22.1 ± 0.8
C=CNC1=NC1.OC1CN=C1S>>C=CN[C@H]1CN1[C@@]1(S)N=C[C@@H]1O  -17.9 ± 0.8
C=C(C)N(C)P.N#CN1SC1N>>CN(P)[C@]1(C)CN=C=N[C@H](N)S1  -25.1 ± 0.8
C=C(C)N(C)P.N#CN1SC1N>>C=C(C)[N+](C)=P.N=C=NC(N)[S-]  10.6 ± 2.2
C=C(C)N(C)P.N#CN1SC1N>>C=C(C/N=C/N1SC1N)N(C)P  -11.4 ± 0.8
CN(C#CNCS)CBr>>CN(CBr)C1[C]NCS1  -10.2 ± 0.6
CN(C#CNCS)CBr>>CN(C#C[NH2+]C[S-])CBr  34.6 ± 0.6
CN(C#CNCS)CBr>>C=NC#CN(C)CBr.S  18.3 ± 0.6
CCC1=C(N)N(O)CC1>>CCC1(O)CCN=C1N  -44.9 ± 0.6
CCC1=C(N)N(O)CC1>>CCC1=CCN=C1N.O  -35.1 ± 0.6
CCC1=C(N)N(O)CC1>>CC[C@H]1CCN2O[C@]12N  0.7 ± 0.6
CCC1=C(N)N(O)CC1>>CCC(=C=N)CCNO  25.7 ± 0.6
O=C=NON1CCCC1>>C1=NCCC1.O=CN=O  0.5 ± 2.1
O=C=NON1CCCC1>>O=C1NON2CCC1C2  -16.9 ± 0.6
O=C=NON1CCCC1>>O=C=NOCN1CCC1  -5.3 ± 0.6
CO/C(N)=C(/C)N(C)[SiH3]>>CN([SiH3])C(C)(C)C(N)=O  -36.4 ± 0.6
CO/C(N)=C(/C)N(C)[SiH3]>>COC(N)/C(C)=[N+](/C)[SiH2-]  25.3 ± 0.6
CO/C(N)=C(/C)N(C)[SiH3]>>CC(=C=N)N(C)[SiH3].CO  28.4 ± 0.6
CC(C)C#CC(=S)OCO>>C=O.CC(C)C#CC(=O)S  15.4 ± 0.7
CC(C)C#CC(=S)OCO>>C=O.CC(C)C#CC(O)=S  20.2 ± 0.7
CC(C)C#CC(=S)OCO>>CC(C)C=C=C=S.O=CO  2.8 ± 0.7
CC(C)C#CC(=S)OCO>>CC(C)C#CC=S.O=CO  4.2 ± 0.7
CC(C)C#CC(=S)OCO>>CC(C)=CC1=C(OCO)S1  24.1 ± 0.7
CC(C)C#CC(=S)OCO>>CC1CC1=C=C(S)OCO  35.2 ± 0.7
CC(C)C#CC(=S)OCO>>CC(C)=C=C=C=S.OCO  29.7 ± 0.7
CC1SNC1=N.CPC(C)C>>CC(SN)C(=N)P(C)C(C)C  -25.4 ± 0.8
CC1SNC1=N.CPC(C)C>>CC(C)P(C)N[C@H]1NS[C@H]1C  -21.5 ± 0.8